Calculated reactions, lowest barriers found (gas phase, electronic energies; products apart; machine-learned potential)

# C=CC/C(CC(=C)C)=N\O
1. C=C(C)C[C@]1(N=O)C[C@H]1C; barrier 46.6 ± 0.7 kcal/mol   ΔE = 20.0 ± 0.7 kcal/mol
2. C=C(C)CC1=NOCCC1; barrier 83.4 ± 0.7 kcal/mol   ΔE = -8.9 ± 0.7 kcal/mol


# CO/C=C1/OC(=O)S1
1. COC=C=O.O=C=S; barrier 34.1 ± 0.6 kcal/mol   ΔE = 3.9 ± 0.6 kcal/mol  (retro-[2+2] cycloaddition)
2. COC=C=S.O=C=O; barrier 38.0 ± 0.6 kcal/mol   ΔE = -4.7 ± 0.6 kcal/mol  (retro-[2+2] cycloaddition)
3. CC1(C=O)OC(=O)S1; barrier 71.8 ± 2.1 kcal/mol   ΔE = -27.0 ± 0.6 kcal/mol  ([1,3] shift of a group)